Isomers by computed energy, eV (gas phase, electronic energies; best shapes found)

| isomer | energy |
|---|---|
| C=C(C=O)COC | 0.00 |
| O[C@]12COC[C@H]1C2 | 0.18 ± 0.01 |
| COCC1CC1=O | 0.99 ± 0.01 |
| COCC1C=C1O | 1.89 ± 0.01 |

| isomer | energy |
|---|---|
| N/C(C[SiH3])=C(\F)C(=S)Br | 0.00 |
| NC1([SiH3])CSC(Br)=C1F | 0.24 ± 0.03 |
| F[C@]12N[C@@]1([SiH3])CS[C@@H]2Br | 0.41 ± 0.03 |
| NC/C([SiH3])=C(/F)C(=S)Br | 0.67 ± 0.03 |
| CS/C(Br)=C(/F)C(=N)[SiH3] | 0.82 ± 0.03 |
| NC1=C(F)[C-](Br)[S+]([SiH3])C1 | 1.85 ± 0.03 |